Calculated reaction energies (gas phase, no zero-point energy; reactants and products apart; closed-shell steps only; from a machine-learned potential, ±0.6 kcal/mol)

Start: O=C1[C@H](CO)[C@@]1(F)S

| product | reaction energy (kcal/mol) |
|---|---|
| OC/C=C(/O)C(F)=S | -26.7 |
| C=O.OC1=CC1(F)S | 30.6 |
| F.O=C1C(=S)C1CO | 16.7 |

Start: CN(O)C1CN1.FC1N=CNO1

| product | reaction energy (kcal/mol) |
|---|---|
| CN(O)[C@H]1CN1[C@H]1NO[C@@H](F)N1 | -15.9 |
| CN(O[C@H]1NO[C@@H](F)N1)[C@H]1CN1 | -10.1 |

Start: C=C(C)[C@]1(S)C[C@@H](N(C)O)O1

| product | reaction energy (kcal/mol) |
|---|---|
| C=C(C)C(=S)CC(O)N(C)O | -12.3 |
| C=C(C)C(=S)OC(C)N(C)O | -15.8 |

Start: C=C(CC)C(=O)C(C)N(C)O

| product | reaction energy (kcal/mol) |
|---|---|
| CC[C@]1(C)ON(C)[C@@H](C)C1=O | -15.3 |
| C=C(CC)C(=O)/C(C)=N/C.O | -23.9 |
| C=NC(C)C(=O)C(=C)CC.O | -20.3 |

Start: C=NC(C)=C=S.O=Cc1cccs1

| product | reaction energy (kcal/mol) |
|---|---|
| CC1=NC[C@H]2C=CS[C@@]2(C=O)C1=S | -29.7 |
| CC1=NC[C@H]2SC(C=O)=C[C@H]2C1=S | -33.9 |
| CC1=NC[C@]2(C=O)SC=C[C@@H]2C1=S | -30.7 |
| C=NC(=C)C(=S)C(O)c1cccs1 | -18.2 |

Start: C=CCC(=O)CC(C)Cl

| product | reaction energy (kcal/mol) |
|---|---|
| C=CCC(=O)CC=C.Cl | 22.4 |
| C[C@H](Cl)C[C@@H]1C=CCO1 | 4.2 |
| C=C/C=C(\O)CC(C)Cl | 5.2 |
| C[C@H](Cl)C[C@H]1C=CCO1 | 4.9 |
| C#C.C=C(O)CC(C)Cl | 48.9 |
| C[C@H]1CC(=O)C[C@@]1(C)Cl | -21.5 |

Start: CCOC#COCCl

| product | reaction energy (kcal/mol) |
|---|---|
| C=C.O=C=COCCl | -9.5 |
| C/C=[O+]\[C-]=C\OCCl | 23.4 |
| C=[O+]/[C-]=C(\C)OCCl | 29.0 |

Start: CC/N=C/PS/C=N\O

| product | reaction energy (kcal/mol) |
|---|---|
| CCN/C=P/S/C=N\O | -6.2 |
| CC/N=C/PO/N=C\S | 4.1 |
| C/C=N/C=P.O/N=C\S | 28.7 |